Calculated reactions and barriers (gas phase, no zero-point energy; products apart)

CC#CC1=C(F)[CH2:1][CH:2]=N1 → CC#CC1=N[CH2:2][CH:1]=C1F ([1,5] hydrogen shift): broken C1-H3; formed C2-H3; reaction energy -3.0 ± 0.6 kcal/mol; barrier 29.5 ± 0.6 kcal/mol

CC#CC1=[C:1](F)[CH2:2]C=N1 → CC#CC1=NC=[CH:2][CH:1]1F ([1,5] hydrogen shift): broken C2-H3; formed C1-H3; reaction energy 3.1 ± 0.6 kcal/mol; barrier 34.8 ± 0.6 kcal/mol

F[C:2]1=C(C#C[CH3:1])N=CC1 → F[CH:2]1CC=NC1=C=C=[CH2:1] ([1,5] hydrogen shift): broken C1-H3; formed C2-H3; reaction energy 9.3 ± 0.6 kcal/mol; barrier 73.3 ± 0.6 kcal/mol

CC#CC1=C(F)C[CH:1]=[N:2]1 → CC#CC1=C(F)C[C:1][NH:2]1 ([1,2] hydrogen shift): broken C1-H3; formed N2-H3; reaction energy 33.3 ± 0.6 kcal/mol; barrier 78.8 ± 0.6 kcal/mol

CC#CC1=[C:1]([F:2])[CH2:3]C=N1 → CC#CC1=[C:1]=[CH:3]C=N1.[FH:2] (loss of hydrogen fluoride): broken C1-F2, C3-H4; formed F2-H4; reaction energy 71.3 ± 2.1 kcal/mol; barrier 91.4 ± 0.7 kcal/mol


CC1=C([C@H](N)O)[CH2:1][C@H:2]1C → C/C(C(C(N)O)=[CH2:1])=[CH:2]\C (ring opening): broken C1-C2; reaction energy -5.3 ± 0.6 kcal/mol; barrier 36.0 ± 0.6 kcal/mol

CC1=C([C@H:1]([NH2:2])[OH:3])C[C@H]1C → CC1=C([CH:1]=[O:3])CC1C.[NH3:2] (loss of ammonia): broken C1-N2, O3-H4; formed N2-H4; reaction energy 6.6 ± 0.6 kcal/mol; barrier 43.2 ± 0.6 kcal/mol

CC1=C([C@H:1]([NH2:2])[OH:3])C[C@H]1C → CC1=C([CH:1]=[NH:2])CC1C.[OH2:3] (loss of water): broken C1-O3, N2-H4; formed O3-H4; reaction energy 10.0 ± 0.6 kcal/mol; barrier 48.4 ± 0.6 kcal/mol

C[C@@H]1C[C:2]([C@@H](O)[NH2:3])=[C:1]1C → C[C@@H]1C[C@:2]2([C@@H](O)[NH:3]2)[C@@H:1]1C (rearrangement): broken N3-H4; formed C1-H4, C2-N3; reaction energy 11.0 ± 0.6 kcal/mol; barrier 85.3 ± 0.7 kcal/mol